Computed reactions, easiest found (electronic energies, gas phase; products apart; ±0.5 kcal/mol)

reaction, reaction energy, barrier (kcal/mol)
C=CC(OC(=O)CCO)C1CC1 >> O=C(CCO)OC/C=C/C1CC1  +1.1  44.6
C=CC(OC(=O)CCO)C1CC1 >> C=C[C@H](O[C@]1(O)CCO1)C1CC1  +26.2  58.5
C=CC(OC(=O)CCO)C1CC1 >> C/C=C\OC(=O)CCO.C1=CC1  +50.7  74.6
C=CC(OC(=O)CCO)C1CC1 >> OC/C=C1\OCCC(C2CC2)O1  +18.1  77.1
C=CC(OC(=O)CCO)C1CC1 >> O=C(CCO)CCC(=O)C1CC1  -9.4  77.2
C=CC(OC(=O)CCO)C1CC1 >> C=CC(OC(C)=O)C1CC1.C=O  +20.0  96.1
C=CC(OC(=O)CCO)C1CC1 >> C=CC(=O)C1CC1.O[C]CCO  +77.6  103.5
C=CC(CC(C)=O)OC(=O)CCl >> CC(=O)C/C=C/COC(=O)CCl  +1.1  40.2
C=CC(CC(C)=O)OC(=O)CCl >> C=C/C=C/C(C)=O.O=C(O)CCl  +10.2  56.2
C=CC(CC(C)=O)OC(=O)CCl >> C=C1CC(OC(=O)CCl)CCO1  +0.3  62.5
C=CC(CC(C)=O)OC(=O)CCl >> C/C=C(/CC(C)=O)OC(=O)CCl  -1.2  63.2
C=CC(CC(C)=O)OC(=O)CCl >> C=CC(/C=C(/C)O)OC(=O)CCl  +6.5  68.7
C=CC(CC(C)=O)OC(=O)CCl >> CC1=CC(OC(=O)CCl)CCO1  -4.3  69.8
C=CC(CC(C)=O)OC(=O)CCl >> C=CC(CC(=C)O)OC(=O)CCl  +11.6  70.5
C#CCC(=O)OC(C=C)CC#C >> C#CC/C=C/COC(=O)CC#C  +0.4  43.1
C#CCC(=O)OC(C=C)CC#C >> C#CC=C=O.C#CCC(O)C=C  +36.0  72.3